Isomers by computed energy, kcal/mol (electronic energies, gas phase; best shapes found; ±0.6 kcal/mol)

isomer,energy
CSC(Br)CC(F)(F)F,0
CSCC(Br)C(F)(F)F,3
CSCC(F)C(F)(F)Br,17